Computed reactions and their energies (electronic energies, gas phase; reactants and products apart; closed-shell steps only; ±3 kJ/mol)

reaction, reaction energy (kJ/mol)
C/C(=C/N)PO.CN1C=C(F)N1N >> CN1C=C(F)N1NC(C)(CN)PO  -60
CC1(CN)CCC=C1O >> C=N.CC1=C(O)CCC1  97
CC1(CN)CCC=C1O >> CC1(CN)CCCC1=O  -43
CC1(CN)CCC=C1O >> C[C@]12CCC[C@@]1(O)NC2  6
CC1(CN)CCC=C1O >> C.NCC1=C(O)C=CC1  59
CC1(CN)CCC=C1O >> CC(CN)CCC=C=O  61
CC1(CN)CCC=C1O >> C=N.CC1CCC=C1O  103
CC1(CN)CCC=C1O >> C[C@]12CC[C@H](NC1)[C@H]2O  -7